Lowest calculated barriers found (gas phase, electronic energies; reactants and products apart; from a machine-learned potential)

From C=C=C1O[Si]1(C)N
  C=C1C(=O)[Si]1(C)N   barrier 1.79 ± 0.02 eV, reaction energy 0.74 ± 0.02 eV  ([1,3] shift of a group)
  C=C=C([O-])[Si](C)=[NH2+]   barrier 1.80 ± 0.02 eV, reaction energy 1.61 ± 0.02 eV  (ring opening)
  C=CC(=O)[Si](C)=N   barrier 2.72 ± 0.02 eV, reaction energy 0.53 ± 0.02 eV
From C=C(C)OC(C)([SiH2]N)C(=O)O
  C=C1CC(O)(O)C(C)([SiH2]N)O1   barrier 2.25 ± 0.03 eV, reaction energy 0.24 ± 0.03 eV
  CC1(C)N[SiH2]C(C)(C(=O)O)O1   barrier 2.54 ± 0.03 eV, reaction energy -0.47 ± 0.03 eV
  C=C(C)OC(C)C(=O)O[SiH2]N   barrier 2.90 ± 0.03 eV, reaction energy -1.26 ± 0.03 eV
  C[C@@H]1COC(=O)[C@@](C)([SiH2]N)O1   barrier 3.03 ± 0.03 eV, reaction energy -0.20 ± 0.03 eV
  C[C@@H]1CN[SiH2][C@](C)(C(=O)O)O1   barrier 3.66 ± 0.03 eV, reaction energy -0.22 ± 0.03 eV
From FC1(F)C=CC1.NC(N)(P)S
  NC(N)(P)SC1CC(F)(F)C1   barrier 2.01 ± 0.03 eV, reaction energy -1.33 ± 0.03 eV  (addition)
From CN1[C@@](O)(Cl)[C@]1(C)C=N
  C/C(=C/N)N(C)C(=O)Cl   barrier 1.16 ± 0.03 eV, reaction energy -1.56 ± 0.03 eV
  CN1C(=O)C1(C)C=N.Cl   barrier 1.23 ± 0.03 eV, reaction energy 0.45 ± 0.03 eV  (loss of hydrogen chloride)
  CNC(C)(C=N)C(=O)Cl   barrier 1.66 ± 0.03 eV, reaction energy -0.96 ± 0.03 eV
  C/N=C(\O)C(C)(Cl)C=N   barrier 1.75 ± 0.03 eV, reaction energy -0.89 ± 0.03 eV
  CC(=C\[NH-])/[N+](C)=C(\O)Cl   barrier 1.75 ± 0.03 eV, reaction energy 1.12 ± 0.03 eV  (ring opening)
  C/C(=C\N)N(C)C(=O)Cl   barrier 1.90 ± 0.03 eV, reaction energy -1.46 ± 0.03 eV
From CCN(C=C=N)C(O)O
  CC/N=C/C=N.O=CO   barrier 1.35 ± 0.03 eV, reaction energy -0.54 ± 0.03 eV  (loss of formic acid)
  CCN(C=O)C=C=N.O   barrier 1.52 ± 0.03 eV, reaction energy -0.18 ± 0.03 eV  (loss of water)
  CCNC=C=N.O=CO   barrier 1.80 ± 0.03 eV, reaction energy 0.12 ± 0.03 eV  (loss of formic acid)
  CC/N=C\C=N.O=CO   barrier 2.08 ± 0.03 eV, reaction energy -0.43 ± 0.03 eV  (loss of formic acid)
  C=C.N=C/C=N\C(O)O   barrier 2.59 ± 0.03 eV, reaction energy 0.68 ± 0.03 eV  (loss of ethylene)
From ClCN1CCC(Cl)O1
  Cl.O=CCC/N=C/Cl   barrier 2.12 ± 0.02 eV, reaction energy -0.71 ± 0.02 eV  (loss of hydrogen chloride)
  Cl.ClCN1CC=CO1   barrier 2.12 ± 0.02 eV, reaction energy 0.97 ± 0.02 eV  (loss of hydrogen chloride)
  OC(Cl)CC/N=C\Cl   barrier 2.52 ± 0.02 eV, reaction energy -1.39 ± 0.02 eV
  OC(Cl)CC/N=C/Cl   barrier 2.53 ± 0.02 eV, reaction energy -1.29 ± 0.02 eV
  ClCN1CC(Cl)CO1   barrier 3.11 ± 0.02 eV, reaction energy 0.19 ± 0.02 eV
From CS[C@@](C)(CS)C(=O)[C@H](C)Cl
  CS[C@@]1(C)CS[C@]1(O)[C@H](C)Cl   barrier 1.92 ± 0.03 eV, reaction energy 0.31 ± 0.03 eV
  C/C(CS)=C(/O)C(C)Cl.C=S   barrier 2.02 ± 0.03 eV, reaction energy 1.64 ± 0.03 eV
  C/C(CS)=C(\O)C(C)Cl.C=S   barrier 2.09 ± 0.03 eV, reaction energy 1.65 ± 0.03 eV
  CSC[C@@](C)(S)C(=O)[C@H](C)Cl   barrier 3.00 ± 0.04 eV, reaction energy 0.13 ± 0.03 eV
  CSC(C)(CS)/C(O)=C(/C)Cl   barrier 3.24 ± 0.03 eV, reaction energy 0.73 ± 0.03 eV  ([1,3] hydrogen shift)
  C=S.CS[C@H](C)C(=O)[C@H](C)Cl   barrier 3.65 ± 0.03 eV, reaction energy 1.28 ± 0.03 eV
  CS[C@@](C)(S)CC(=O)[C@H](C)Cl   barrier 3.92 ± 0.03 eV, reaction energy 0.09 ± 0.03 eV
From CC1=CCC(=N)NC1=O
  CC1=CCC(N)=NC1=O   barrier 1.98 ± 0.03 eV, reaction energy 0.18 ± 0.03 eV  ([1,3] hydrogen shift)
  CC1=CCC(=N)N=C1O   barrier 1.99 ± 0.03 eV, reaction energy 0.59 ± 0.03 eV  ([1,3] hydrogen shift)
  CC1=C([O-])[NH2+]C(=N)C=C1   barrier 3.19 ± 0.03 eV, reaction energy 1.70 ± 0.03 eV  (hydrogen shift)
  C/C(=C/CC#N)C(N)=O   barrier 3.39 ± 0.03 eV, reaction energy 0.48 ± 0.03 eV
  C/C=C/CC(=N)N=C=O   barrier 4.08 ± 0.03 eV, reaction energy 0.93 ± 0.03 eV
  C/C=C(/C)C(=O)NC#N   barrier 4.65 ± 0.03 eV, reaction energy 1.02 ± 0.03 eV
  C/C=C(/C)C(=O)N=C=N   barrier 5.13 ± 0.03 eV, reaction energy 1.34 ± 0.03 eV
From C=CC(=C\C)/C(CCl)=N/C
  C=CC1=C(CCl)N(C)C1C   barrier 1.63 ± 0.03 eV, reaction energy 0.34 ± 0.03 eV  (ring closure (ring of 4))
  C=CC(=CC)C(=C)N=C.Cl   barrier 2.34 ± 0.03 eV, reaction energy 0.60 ± 0.03 eV  (loss of hydrogen chloride)
  C=N[C@@]1(CCl)/C(=C/C)[C@H]1C   barrier 2.79 ± 0.03 eV, reaction energy 0.69 ± 0.03 eV
  C=C/C(CC)=C(\CCl)N=C   barrier 3.02 ± 0.09 eV, reaction energy -0.03 ± 0.03 eV  ([1,5] hydrogen shift)
From C#CC1(Cl)N[SiH2]CC1=C
  C#C[C-]1[NH+]=[SiH]CC1=C.Cl   barrier 1.43 ± 0.03 eV, reaction energy 1.61 ± 0.03 eV  (loss of hydrogen chloride)
  Cl[C@]12N[Si@@H]3C[C@@]14C[C@]24C3   barrier 2.43 ± 0.03 eV, reaction energy -0.21 ± 0.03 eV
  C=C1C[SiH]2C[C-]3[NH+]2C13Cl   barrier 2.86 ± 0.03 eV, reaction energy 1.69 ± 0.03 eV
  C#CC[SiH2]NC(Cl)=C=C   barrier 2.99 ± 0.03 eV, reaction energy 1.20 ± 0.03 eV
From BrC1=CCCO1.CC(NS)SN
  C[C@@H](NS[C@]1(Br)CCCO1)SN   barrier 1.27 ± 0.04 eV, reaction energy -1.23 ± 0.04 eV  (addition)
  C[C@@H](SN)N(S)[C@@H]1CCO[C@H]1Br   barrier 2.54 ± 0.04 eV, reaction energy -0.90 ± 0.04 eV  (addition)
  C[C@@H](SN)N(S)[C@H]1CCO[C@@H]1Br   barrier 3.52 ± 0.04 eV, reaction energy -0.96 ± 0.04 eV  (addition)
From CO[C@@H]1N[C@](C)(O)[C@H]1C
  CO[C@H](N)[C@H](C)C(C)=O   barrier 1.81 ± 0.03 eV, reaction energy -0.57 ± 0.03 eV
  CO[C@@H]1N=C(C)[C@H]1C.O   barrier 2.73 ± 0.03 eV, reaction energy 0.67 ± 0.03 eV  (loss of water)
  C/C=C/OC.CC(=N)O   barrier 2.93 ± 0.03 eV, reaction energy 0.32 ± 0.03 eV  (retro-[2+2] cycloaddition)
  C.CO[C@@H]1NC(=O)[C@H]1C   barrier 3.63 ± 0.03 eV, reaction energy -0.08 ± 0.03 eV  (loss of methane)